Calculated reactions (electronic energies, gas phase; relative to separate molecules; closed-shell steps only)

reaction, barrier (kcal/mol)
CC(=O)CCS(=O)(=O)Cl >> CC1(O)CC=S(=O)(Cl)O1  50 ± 1
CC(=O)CCS(=O)(=O)Cl >> CC(=O)CC=S(=O)=O.Cl  53 ± 1
CC(=O)CCS(=O)(=O)Cl >> C/C(O)=C/CS(=O)(=O)Cl  67 ± 1
CC(=O)CCS(=O)(=O)Cl >> C=C1CCS(=O)(O)(Cl)O1  67 ± 1
CC(=O)CCS(=O)(=O)Cl >> CC(=O)CC=S(=O)(O)Cl  70 ± 1
CC(=O)CCS(=O)(=O)Cl >> C=C(O)CCS(=O)(=O)Cl  70 ± 1
CC(=O)CCS(=O)(=O)Cl >> C[C@@]1(O)C[C@H]1S(=O)(=O)Cl  72 ± 1
COC[C@@H]1NC(=O)[C@@H]1CC(=O)O >> COCC1NC(O)=C1CC(=O)O  89 ± 1
COC[C@@H]1NC(=O)[C@@H]1CC(=O)O >> COCC(CCC(=O)O)N=C=O  97 ± 1
COC[C@@H]1NC(=O)[C@@H]1CC(=O)O >> COC.O=C(O)CC1C=NC1=O  122 ± 1
CC/C(C=C(C)C)=C/O >> CC/C(C=O)=C/C(C)C  30 ± 1
CC/C(C=C(C)C)=C/O >> C=C(C)/C=C(/CC)CO  46 ± 1
CC/C(C=C(C)C)=C/O >> CCC(C=O)C=C(C)C  72 ± 1
C#CC[C@@H]1NC(=O)[C@@H]1C#N >> C#CC/C=[NH+]/C([O-])=C\C#N  46 ± 1
C#CC[C@@H]1NC(=O)[C@@H]1C#N >> C#CC/C=C\C#N.N=C=O  50 ± 1
C#CC[C@@H]1NC(=O)[C@@H]1C#N >> C#CCC=N.N#CC=C=O  60 ± 1
C#CC[C@@H]1NC(=O)[C@@H]1C#N >> C=C=CC(=O)C(C#N)C=N  67 ± 1
C#CC[C@@H]1NC(=O)[C@@H]1C#N >> C#CCC(N)C(=C=O)C#N  78 ± 1
C=CC1=C(C)S1.N=C1OCO1 >> C=CC1(C2(N)OCO2)SC1=C  40 ± 1
CN1N[C@@H]2C[C@@]21Cl >> C/N=C(\Cl)CC=N  35 ± 2